Addition: 25 computed examples (electronic energies, gas phase; relative to separate molecules; closed-shell steps only; from a machine-learned potential)

barrier, reaction energy in kJ/mol
- C/N=C1/CCN1.CSNC#CN → CNC1(C(N)=C=NSC)CCN1: 55 ± 4, -121 ± 4
- C/N=C1/CCN1.CSNC#CN → CNC1(C(=C=N)NSC)CCN1: 82 ± 4, -102 ± 4
- C=NN=C=CN.ON=C=S → C=NN/C(=C/N)ON=C=S: 85 ± 3, -116 ± 3
- C#CC1(F)C=C1.ON=C=S → C#C[C@]1(F)C[C@@H]1N([O-])C#[S+]: 91 ± 3, -45 ± 3
- C/C(=C/O)CS.C=C(C)C(=O)Cl → CC(C=O)(CS)C(C)(C)C(=O)Cl: 119 ± 4, -100 ± 4
- C/C=N/S.CCO/N=C/Br → CCON[C@H](Br)[C@@H](C)N=S: 120 ± 3, 6 ± 9
- C#COC.C/C(=C\N)PO → CO/C=C/C(N)/C(C)=P/O: 120 ± 3, -194 ± 3
- CC(O)=C=N.NC#CC#CF → CC(O)(C=N)C(=C=N)C#CF: 120 ± 3, -205 ± 3
- CC(=O)N=S.CNSSC → CSSN(C)C(C)(O)N=S: 128 ± 9, -55 ± 9
- CCC1C=NC1.COB1C=C1C → C=C1B(OC)[C@H]1[C@H]1NC[C@@H]1CC: 137 ± 4, -21 ± 4
- C=C1NNP1C.CC(Cl)=C=S → CP1NN=C1CC(C)(Cl)C=S: 138 ± 3, -177 ± 3
- C#CC=S.C=C(Br)C(O)F → C[C@](Br)(C=C=C=S)[C@@H](O)F: 140 ± 3, -143 ± 3
- CC(=O)C(O)Br.COSC#N → C=C(OC(=N)SOC)C(O)Br: 142 ± 3, -7 ± 3
- C#CCN(C)P.C=CCCON → CN(P)C/C=C/C/C=C\CON: 149 ± 4, -151 ± 4
- C=NC(=N)Cl.ClC1=CCCO1 → C=N[C@](N)(Cl)[C@]1(Cl)C=CCO1: 157 ± 3, -89 ± 3
- Cln1cccn1.N/N=C/COCl → N=N[C@H](COCl)[C@@H]1C=CN(Cl)N1: 170 ± 4, 47 ± 4
- CC[SiH](C)S.FC1=CBNO1 → CC[Si@H](C)S[C@]1(F)CBNO1: 176 ± 3, -55 ± 3
- CC(=N)C(=N)O.N=C1CN1O → CC(N)(NC1=CN1O)C(=N)O: 187 ± 3, 19 ± 3
- N#CC=C1CC1.O=N[C@H]1[C@H]2CP12 → N#C[C@H](C1=CC1)N(O)[C@H]1[C@H]2CP21: 194 ± 4, 7 ± 4
- C=NC1NC1=C.OC=S → C=NC1=C(CC(O)S)N1: 199 ± 3, 54 ± 3
- FC1=CC(Cl)O1.O=C(Cl)C1CO1 → F[C@]1(O[C@@H](Cl)[C@@H]2CO2)C=C(Cl)O1: 218 ± 4, -29 ± 4
- C=NC/C=C/N.NNCC(O)F → C=NC[C@H](CN)O[C@H](F)CNN: 233 ± 4, -50 ± 4
- Cln1cccn1.N/N=C/COCl → ClOC/C=N/NC1C=CN(Cl)N1: 236 ± 4, 45 ± 4
- CC1(C)C=CS1.O/C=C(\S)CO → CC1(C)SCC1O/C=C(\S)CO: 244 ± 4, -72 ± 4
- CNCC(=O)O.OCN=C=S → CNCC(O)OC(=S)/N=C/O: 257 ± 3, 13 ± 3